Easiest reactions found, calculated (gas phase, no zero-point energy; products apart; closed-shell steps only; machine-learned potential)

product, barrier, reaction energy (kcal/mol)

C=CCCC(Cl)/C(N)=C/CN
C=CC/C=C/C(N)=C/CN.Cl	49.5 ± 0.8	16.6 ± 0.8  (loss of hydrogen chloride)
NCC1CCCCC(Cl)=C1N	52.5 ± 0.8	-18.3 ± 0.8

* * *

C[C@@H]1[C@H](N=O)C1(O)O
CC1C=NOC1(O)O	19.8 ± 0.6	-44.4 ± 0.6  ([1,3] shift of a group)
C=CC(O)(O)/C=N/O	42.0 ± 0.6	-22.1 ± 0.6
C[C@H]1C(=O)[C@H]1N=O.O	49.5 ± 0.6	21.6 ± 0.6  (loss of water)

* * *

O=NC1=C(S)C1=O
O=C1C(=S)/C1=N\O	17.2 ± 2.1	2.4 ± 2.1  ([1,5] hydrogen shift)
O=NC1=C(O)C1=S	30.4 ± 2.1	6.2 ± 2.1  ([1,5] hydrogen shift)
N#CC(=C=O)[SH]=O	46.2 ± 2.1	-56.3 ± 2.1

* * *

COCCC#CCCl
C=C=C=CCOC.Cl	60.7 ± 0.6	24.9 ± 0.6  (loss of hydrogen chloride)
C=C=C(CCl)COC	71.2 ± 0.6	-1.6 ± 0.6  ([1,3] shift of a group)
C=O.CCC#CCCl	90.1 ± 2.1	8.7 ± 0.6  (loss of formaldehyde)
C=C=C(C)CCl.C=O	90.2 ± 0.6	6.3 ± 0.6  (loss of formaldehyde)